Computed reactant, transition state and product (gas phase, no zero-point energy; ±0.02 eV)

CC(C)(CF)NCCO → C=CNC(C)(C)CF.O (loss of water)

Start (Å)
C 1.08 -2.03 0.07
C 0.23 -0.86 0.56
C 0.96 -0.13 1.70
C -1.07 -1.46 1.07
F -1.86 -0.51 1.71
N -0.03 -0.02 -0.61
C -0.75 1.23 -0.40
C -0.72 2.02 -1.69
O 0.64 2.33 -1.96
H 0.55 -2.59 -0.70
H 2.01 -1.65 -0.36
H 1.34 -2.70 0.89
H 1.89 0.29 1.33
H 1.19 -0.82 2.51
H 0.35 0.67 2.11
H -0.86 -2.24 1.81
H -1.64 -1.86 0.24
H 0.86 0.21 -1.04
H -1.78 1.02 -0.14
H -0.32 1.85 0.39
H -1.31 2.93 -1.57
H -1.14 1.42 -2.49
H 0.70 2.71 -2.84

Saddle point (Å), 3.27 eV above the start
C 0.97 -2.15 0.09
C 0.10 -0.96 0.49
C 0.84 -0.10 1.52
C -1.17 -1.54 1.08
F -2.01 -0.54 1.56
N -0.22 -0.25 -0.76
C -0.77 1.08 -0.62
C -0.86 1.88 -1.77
O 0.87 2.74 -1.23
H 0.47 -2.76 -0.66
H 1.92 -1.79 -0.33
H 1.21 -2.77 0.95
H 1.74 0.32 1.08
H 1.12 -0.71 2.38
H 0.21 0.72 1.87
H -0.93 -2.19 1.92
H -1.72 -2.09 0.32
H 0.62 -0.18 -1.31
H -1.55 1.18 0.12
H 0.17 1.97 -0.37
H -1.48 2.76 -1.75
H -0.48 1.56 -2.72
H 1.29 3.61 -1.28

Product (Å), 0.08 eV from the start
C 1.00 -1.88 0.13
C -0.05 -0.84 0.51
C 0.52 0.10 1.57
C -1.25 -1.60 1.06
F -2.23 -0.73 1.53
N -0.42 -0.15 -0.73
C -1.16 1.02 -0.69
C -1.15 1.97 -1.64
O 2.01 1.65 -1.13
H 0.60 -2.58 -0.60
H 1.87 -1.39 -0.30
H 1.32 -2.44 1.01
H 1.40 0.61 1.18
H 0.80 -0.46 2.47
H -0.21 0.85 1.87
H -0.95 -2.23 1.90
H -1.70 -2.20 0.27
H 0.35 -0.11 -1.38
H -1.82 1.11 0.16
H 1.16 2.09 -1.04
H -1.82 2.81 -1.56
H -0.54 1.89 -2.53
H 2.60 2.33 -1.46

Bond lengths, start to saddle to product (Å; atoms in order): C7-H20 1.10, 1.32, 2.57; C8-O9 1.43, 2.00, 3.22; O9-H20 2.59, 1.36, 0.96


C=C(Cl)P1[C@H]2C[C@H]21 → C=C/C=P/C(=C)Cl

Start (Å)
C -0.54 2.77 0.06
C -0.28 1.50 0.39
Cl -0.11 1.07 2.06
P -0.12 0.25 -0.94
C -0.53 -1.28 -0.06
C 0.38 -2.22 -0.79
C 0.94 -0.99 -0.14
H -0.64 3.55 0.80
H -0.65 3.03 -0.98
H -1.13 -1.46 0.82
H 0.59 -3.15 -0.28
H 0.33 -2.29 -1.87
H 1.65 -0.91 0.66

Saddle point (Å), 1.71 eV above the start
C 0.08 3.03 0.15
C 0.30 1.74 0.41
Cl 1.37 1.33 1.72
P -0.44 0.46 -0.64
C -1.05 -2.13 -0.04
C 0.12 -2.44 -0.72
C -0.17 -0.99 0.26
H 0.55 3.82 0.72
H -0.59 3.31 -0.66
H -1.99 -1.98 -0.57
H 1.01 -2.76 -0.19
H 0.18 -2.47 -1.81
H 0.53 -1.05 1.09

Product (Å), -0.79 eV from the start
C -0.23 3.26 0.59
C 0.13 1.97 0.61
Cl 1.41 1.47 1.67
P -0.73 0.82 -0.49
C -0.41 -1.86 -0.87
C 0.15 -3.06 -0.64
C 0.00 -0.66 -0.18
H 0.25 4.00 1.22
H -1.02 3.58 -0.07
H -1.21 -1.78 -1.59
H 0.95 -3.17 0.08
H -0.18 -3.95 -1.16
H 0.81 -0.75 0.54

Bond lengths, start to saddle to product (Å; atoms in order): P4-C5 1.81, 2.73, 2.73; C6-C7 1.50, 1.77, 2.45